Calculated reaction energies (gas phase, no zero-point energy; reactants and products apart; ±0.8 kcal/mol)

reaction, reaction energy (kcal/mol)
C=C/C=C/OC.CS(=O)(=O)C=N>>C=CC1NC=S(C)(=O)OC1OC  +24.5
C=C/C=C/OC.CS(=O)(=O)C=N>>CO/C=C/C1COS(C)(=O)=CN1  +25.8
CC(=O)NC=N.Nc1ccccc1>>CC(=O)N[C@H](N)[C@H]1C=CC=CC1=N  +9.7
CC(=O)NC=N.Nc1ccccc1>>CC(=O)/N=C/N.N=C1C=CC=CC1  +30.5
C=C/N=C\C(C)O>>C/C=N\C=C(\C)O  -15.3
C=C/N=C\C(C)O>>C/C=C/N=C\CO  +0.9
C=C/N=C\C(C)O>>C/C=C\N=C/CO  +1.0